Calculated reaction energies (electronic energies, gas phase; reactants and products apart; closed-shell steps only; machine-learned potential, ±0.6 kcal/mol)

reactant: CC1(Br)N=C=NNS1
product: C/C(=N/C#N)S(=N)Br
reaction energy: -35.4 kcal/mol

reactant: CC1(Br)N=C=NNS1
product: CC(=S)Br.N#CN=N
reaction energy: -11.9 kcal/mol


reactant: CC(=O)[NH2+]C[Si](C)(C)C
product: C/C(O)=[NH+]/C[Si](C)(C)C
reaction energy: -12.9 kcal/mol

reactant: CC(=O)[NH2+]C[Si](C)(C)C
product: CC[Si](C)(C)OC(C)=[NH2+]
reaction energy: -43.0 kcal/mol


reactant: CC/C(=N/O)C(C)CC
product: CC/C(=[NH+]/[O-])C(C)CC
reaction energy: 9.3 kcal/mol

reactant: CC/C(=N/O)C(C)CC
product: CCC1=NCCC1C.O
reaction energy: -28.6 kcal/mol

reactant: CC/C(=N/O)C(C)CC
product: C/C=C(\CC)N=O.CC
reaction energy: 33.1 kcal/mol

reactant: CC/C(=N/O)C(C)CC
product: C.CC/C=C(\CC)N=O
reaction energy: 31.2 kcal/mol

reactant: CC/C(=N/O)C(C)CC
product: CCC#[N+][O-].CCCC
reaction energy: 31.7 kcal/mol

reactant: CC/C(=N/O)C(C)CC
product: C.CC/C=C(/CC)N=O
reaction energy: 32.4 kcal/mol

reactant: CC/C(=N/O)C(C)CC
product: CC[C@@H](C)[C@@H](CC)N=O
reaction energy: 17.2 kcal/mol


reactant: C=CC#CC(OC=N)=C(C)C
product: C=CC(=C=C=C(C)C)NC=O
reaction energy: -9.9 kcal/mol


reactant: CC12C=CN(C1)O/C(=N/Cl)C2
product: C[C@@]12CN=C[C@@H]1N(Cl)C(=O)C2
reaction energy: -59.2 kcal/mol

reactant: CC12C=CN(C1)O/C(=N/Cl)C2
product: C=C1ON2CC(C)=CC2N1Cl
reaction energy: 8.4 kcal/mol


reactant: CC(O)[BH-](C=S)/[NH+]=N/CC=N
product: C=S.CC(O)B/N=N/CC=N
reaction energy: 17.4 kcal/mol

reactant: CC(O)[BH-](C=S)/[NH+]=N/CC=N
product: C.N=CC/N=[NH+]/[BH-](C=O)C=S
reaction energy: 10.0 kcal/mol


reactant: C/N=C1/C=C(C)CC(C)(N)N1
product: CNC(=N)/C=C(/C)CC(C)=N
reaction energy: 12.9 kcal/mol

reactant: C/N=C1/C=C(C)CC(C)(N)N1
product: C=C(C)CC(/N=C(/C)N)=N/C
reaction energy: 14.0 kcal/mol

reactant: C/N=C1/C=C(C)CC(C)(N)N1
product: C.C/N=C1/C=C(C)CC(N)=N1
reaction energy: 8.0 kcal/mol

reactant: C/N=C1/C=C(C)CC(C)(N)N1
product: C/N=C(/C=C(C)C)NC(C)=N
reaction energy: 17.5 kcal/mol


reactant: CC(C)=CC(O)(Cl)CS
product: CC(C)=CC(=O)CS.Cl
reaction energy: 6.9 kcal/mol

reactant: CC(C)=CC(O)(Cl)CS
product: CC(C)=C/C(O)=C/S.Cl
reaction energy: 12.7 kcal/mol

reactant: CC(C)=CC(O)(Cl)CS
product: C=S.CC(C)/C=C(/O)Cl
reaction energy: 32.6 kcal/mol

reactant: CC(C)=CC(O)(Cl)CS
product: CC1(C)CC(O)(Cl)CS1
reaction energy: -16.6 kcal/mol


reactant: CCS/C(C)=C(/OC)C(O)Cl
product: CCS/C(C)=C(\C=O)OC.Cl
reaction energy: 10.0 kcal/mol

reactant: CCS/C(C)=C(/OC)C(O)Cl
product: C=C.CO[C@@H](C(C)=S)[C@@H](O)Cl
reaction energy: 24.3 kcal/mol

reactant: CCS/C(C)=C(/OC)C(O)Cl
product: CC.CO/C(C(C)=S)=C(\O)Cl
reaction energy: 19.5 kcal/mol

reactant: CCS/C(C)=C(/OC)C(O)Cl
product: C=C(SCC)/C(=C/Cl)OC.O
reaction energy: 16.9 kcal/mol

reactant: CCS/C(C)=C(/OC)C(O)Cl
product: CCSC(C)=C=C(O)Cl.CO
reaction energy: 31.6 kcal/mol


reactant: C/C=C(\O)N=O.CNCNP
product: C/C=C(\O)[NH+]([O-])PNCNC
reaction energy: -16.8 kcal/mol


reactant: C=C1CSP1C.CC#CC1=NOS1
product: C=C=C(CC1CSP1C)C1=NOS1
reaction energy: -26.5 kcal/mol

reactant: C=C1CSP1C.CC#CC1=NOS1
product: C=C=C(C1=NOS1)C1(C)CSP1C
reaction energy: -28.3 kcal/mol

reactant: C=C1CSP1C.CC#CC1=NOS1
product: CC#CC1SON1CC1=CSP1C
reaction energy: -1.3 kcal/mol


reactant: N=C1OC=C(F)PS1
product: N=C=S.O=CC(F)=P
reaction energy: 18.2 kcal/mol

reactant: N=C1OC=C(F)PS1
product: N=CS/P=C(/F)C=O
reaction energy: 6.6 kcal/mol

reactant: N=C1OC=C(F)PS1
product: N#CO/C=C(/F)PS
reaction energy: 18.9 kcal/mol

reactant: N=C1OC=C(F)PS1
product: N=CO/C=C(/F)P=S
reaction energy: 5.3 kcal/mol

reactant: N=C1OC=C(F)PS1
product: NC12OC=C(F)P1S2
reaction energy: -5.0 kcal/mol